Calculated reaction energies (gas phase, no zero-point energy; closed-shell steps only; machine-learned potential, ±1 kcal/mol)

COCC([CH+]c1ccc(C)cc1)CCl
  COCC/C=C/C1=C[CH+]C(C)=CC1Cl   reaction energy 19.9 kcal/mol